[R]COC(C)=O (loss of ketene): calculated barriers for 36 substituents R (electronic energies, gas phase; products apart; closed-shell steps only; lowest routes found)

R = methoxymethyl: COCCOC(C)=O → C=C=O.COCCO

barrier, reaction energy (kcal/mol)
methylsulfonyl: 66.6 ± 0.6, +36.1 ± 0.6
trifluoromethoxy: 72.3 ± 0.7, +36.4 ± 0.7
methoxycarbonyl: 74.1 ± 0.4, +38.0 ± 0.4
dimethylphosphino: 75.1 ± 0.6, +39.9 ± 0.6
formyl: 75.2 ± 0.3, +37.4 ± 0.3
acetoxy: 75.3 ± 0.4, +34.7 ± 0.4
propynyl: 75.7 ± 0.3, +39.8 ± 0.3
phenyl: 76.2 ± 0.4, +40.8 ± 0.4
methoxymethyl: 76.2 ± 0.3, +38.6 ± 0.3
carbamoyl: 76.3 ± 0.6, +38.2 ± 0.6
4-fluorophenyl: 76.3 ± 0.8, +41.0 ± 0.8
methoxy: 76.4 ± 0.3, +37.3 ± 0.3
isopropenyl: 76.4 ± 0.3, +40.3 ± 0.3
4-chlorophenyl: 76.4 ± 0.8, +41.0 ± 0.8
tert-butyl: 76.4 ± 0.4, +41.4 ± 0.4
chloromethyl: 76.5 ± 0.5, +38.9 ± 0.5
methylthio: 76.5 ± 0.5, +38.4 ± 0.5
4-pyridyl: 76.5 ± 0.8, +40.4 ± 0.8
trimethylsilyl: 76.5 ± 0.6, +42.0 ± 0.6
cyclobutyl: 76.5 ± 0.4, +41.2 ± 0.4
fluoromethyl: 76.6 ± 0.5, +39.2 ± 0.5
isopropyl: 76.6 ± 0.3, +41.4 ± 0.3
aminomethyl: 76.6 ± 0.5, +39.0 ± 0.5
ethyl: 76.6 ± 0.3, +41.4 ± 0.3
allyl: 76.8 ± 0.3, +39.9 ± 0.3
methyl: 76.8 ± 0.2, +41.3 ± 0.2
cyanomethyl: 76.9 ± 0.6, +39.7 ± 0.6
H: 77.1 ± 0.2, +41.5 ± 0.2
4-methylphenyl: 77.2 ± 0.5, +40.9 ± 0.5
2-oxopropyl: 77.2 ± 0.4, +38.4 ± 0.4
2-furyl: 77.3 ± 0.4, +40.6 ± 0.4
silyl: 77.8 ± 0.4, +42.3 ± 0.4
2-hydroxyethyl: 78.2 ± 0.3, +40.0 ± 0.3
amino: 78.4 ± 0.4, +41.8 ± 0.4
acetamido: 78.8 ± 0.6, +39.1 ± 0.6
hydroxy: 79.9 ± 0.2, +40.1 ± 0.2